Calculated reactions (gas phase, electronic energies; closed-shell steps only)

product, barrier (kcal/mol)

# C=C1CNOC1([SiH3])CC
C=C.CC1=C([SiH3])ONC1	55.9 ± 0.6
CC/C([SiH3])=C(\C)CN=O	57.8 ± 2.1
C=C1CNO[SiH2]C1CC	59.2 ± 0.7


# C=C1POCC(N)C1=C=N
C=C1POCC=C1C#N.N	31.1 ± 0.7
N=C1CC2=C1C(N)COP2	33.5 ± 0.7
CC1=C(C#N)C(N)COP1	37.6 ± 0.7
CC1=C2C(=N)NC2COP1	80.5 ± 0.7